N#C/C=C\O with 8 partners: lowest computed barriers found (gas phase, electronic energies; reactants and products apart; from a machine-learned potential, ±3 kJ/mol)

- methylborane → CBC(C#N)CO (barrier -4 kJ/mol, reaction energy -111 kJ/mol)
- nitrone → CN1C[C@@H](C#N)[C@@H](O)O1 (barrier 59 kJ/mol, reaction energy -124 kJ/mol)
- phosphaethene → CPC(C#N)C=O (barrier 72 kJ/mol, reaction energy -126 kJ/mol)
- boron trifluoride → F.N#C/C=C\OB(F)F (barrier 106 kJ/mol, reaction energy 39 kJ/mol)
- formic acid → N#CC(C=O)C(O)O (barrier 121 kJ/mol, reaction energy -5 kJ/mol)
- acetic acid → CC(O)(O)C(C#N)C=O (barrier 121 kJ/mol, reaction energy 5 kJ/mol)
- imidazole → N#C/C=C\OC1CN=CN1 (barrier 133 kJ/mol, reaction energy 14 kJ/mol)
- aniline → N=C=CC(O)Nc1ccccc1 (barrier 187 kJ/mol, reaction energy 47 kJ/mol)